Isomers, calculated energies in kJ/mol (electronic energies, gas phase; best shapes found)

isomer,energy
CBN(C=S)CC1CO1,0
BN(CC1CO1)C(C)=S,37 ± 3
C[BH2-]N(C#[S+])CC(C)=O,45 ± 3
C[BH2-]N(C#[S+])/C=C/CO,119 ± 3
C[BH2-]N(C#[S+])CC1CO1,161 ± 3

isomer,energy
CCOC(=O)CC,0
CCC(=O)C(C)O,37 ± 1
CC[C@@]1(O)O[C@H]1C,119 ± 1

isomer,energy
CN1[C]C(S)CC1,0
CCN(C)C#CS,28 ± 2
CC[N+](C)=C=C[S-],41 ± 2
C/C=[N+](C)/[C-]=C/S,130 ± 2

isomer,energy
C=C1PC1C(C)=O,0
C=C1P=C(C)C1O,4 ± 2
C=C1PC(=C)C1O,32 ± 2
C=C1P[C@@]2(C)O[C@@H]12,80 ± 2
C=C1C=[O+]C(C)[P-]1,92 ± 9

isomer,energy
CC[C@@H](F)CCB(N)[C@@H](O)Cl,0
CCC(F)C[B-]1(C(O)Cl)C[NH2+]1,124 ± 3
CC[C@@H](F)/C=[B-](/[NH2+]C)[C@@H](O)Cl,194 ± 3

isomer,energy
C=C1NOCC(F)C1=C,0
C#CC(=C)C(F)CON,123 ± 3
C=C1[C-]=C[NH2+]OCC1F,304 ± 3

isomer,energy
OC1=C(F)CCC1F,0
C=C(F)C(=O)C(C)F,28 ± 2
C=C(F)/C(O)=C(\C)F,56 ± 2
C=C(F)[C@@]1(O)C[C@@H]1F,119 ± 2

isomer,energy
Cc1nc(CC(=O)O)cn1C,0
Cn1[c-][n+](C)cc1CC(=O)O,143 ± 3
Cn1[c-][n+](C)cc1C=C(O)O,227 ± 3
CN1[C]C(CC(=O)O)N(C)[C]1,342 ± 3

isomer,energy
N=C(CS)SN=O,0
SCC1=NOSN1,3 ± 2
O=NC1(CS)NS1,81 ± 2
O=N/C(CS)=[NH+]\[S-],90 ± 9
[O-][NH+]1SCC12NS2,155 ± 2

isomer,energy
C=C[C@@H](C)[C@@H](C)C#CC=O,0
C[C@@H]1[C@@H](C)C1(C)C#CC=O,6 ± 2
CC1=C=C(C=O)[C@H](C)[C@H]1C,77 ± 9